Isomers by computed energy, kcal/mol (electronic energies, gas phase; best shapes found; ±0.6 kcal/mol)

| isomer | energy |
|---|---|
| C=C(SC)/C(O)=C/CO | 0.0 |
| C=C1S[C@@]1(O)[C@H](C)CO | 4.8 |
| CS/C(C)=C(/O)C1CO1 | 10.9 |

| isomer | energy |
|---|---|
| C[C@@H]1CCC(=N)[C@H]1S | 0.0 |
| CC1=CC(N)(S)CC1 | 3.8 |
| C=C(N)C1SC1(C)C | 12.0 |
| C=C(C)[C@@H]1S[C@]1(C)N | 14.0 |
| C=C(C)C(S)C(C)=N | 15.9 |
| C=C(C)C(S)C(=C)N | 20.4 |

| isomer | energy |
|---|---|
| C/C=C/N=C(\C)SC | 0.0 |
| C=C(/N=C/CC)SC | 7.8 |
| C=C(/N=C\CC)SC | 9.5 |
| CS[C@@]1(C)N=C[C@@H]1C | 12.6 |

| isomer | energy |
|---|---|
| C#C/C(=N\CF)OC | 0.0 |
| C=C=C(/N=C/F)OC | 7.0 |
| C=NC(=C=CF)OC | 12.3 |